Calculated reactions and barriers (gas phase, electronic energies; relative to separate molecules; ±0.03 eV)

reactant: FC(F)N[NH2:3].F[CH:1]=C1N[NH:2]1
product: FC(F)N[NH:3][CH:1](F)[C-]1N[NH2+:2]1
bonds: broken N3–H4; formed C1–N3, N2–H4
barrier: 1.73 eV
reaction energy: 0.50 eV